Calculated relative energies of isomers, eV (gas phase, no zero-point energy; best shapes found; ±0.03 eV)

C1NCC2(CONS2)O1 < C=NCC1(O)CONS1 < C=NCC(=O)CONS
0.00, 0.21, 0.71

CC(C)(O)C(=O)C(=O)CBr < CC(C)(O)C(=O)/C(O)=C\Br < CC1(C)OC1(O)/C(O)=C\Br < CC(C)(O)[C@@]1(O)C(=O)[C@H]1Br
0.00, 0.48, 1.03, 1.61

C/C=C1/C(=N)NC1F < C/C=C1\C(=N)NC1F < CC1NC(=N)/C1=C/F < C[C@@H]1NC2=C1[C@H](F)N2
0.00, 0.01, 0.30, 2.93

CCC/C(O)=N\C=O < C/C=C/C(O)NC=O < CC[C@@H]1OC=N[C@H]1O < CCC(C=O)OC=N
0.00, 0.26, 0.31, 0.77